Lowest calculated barriers found (gas phase, electronic energies; from a machine-learned potential)

C/N=C1/CC1(C)F
  C=NC(=C)C(C)F   barrier 47.4 ± 2.1 kcal/mol, reaction energy -21.7 ± 0.5 kcal/mol